Loss of water, calculated (electronic energies, gas phase; products apart; closed-shell steps only; machine-learned potential, ±0.6 kcal/mol)

(reaction energy, barrier; kcal/mol)
- CC(N)(O)C[SiH3] → C=C(N)C[SiH3].O: 15, 56
- CC(/C(N)=C/O)=C(/N)O → CC(=C=N)/C(N)=C/O.O: 22, 64
- CC(C)(O)C(C)(O)C#CN → C=C(C)C(C)(O)C#CN.O: 19, 72
- C[BH2-]/[O+]=C(/C)OC(=O)CCCO → C=CCC(=O)O/C(C)=[O+]\[BH2-]C.O: 15, 74
- C/C(=N\[C@@H](N)S)[C@H](C)O → C=C/C(C)=N/C(N)S.O: 15, 74
- CC(CO)C[SiH2]N → C=C(C)C[SiH2]N.O: 11, 76